Computed reactions, easiest found (gas phase, electronic energies; relative to separate molecules; products apart, ions in contact; closed-shell steps only)

**C#CC(C)N=C.C/C=C/C=N/O**
  C=NC(C)C(=C)O/N=C/C=C/C   Ea = 2.50 ± 0.04 eV, reaction energy -1.39 ± 0.04 eV  (addition)

* * *

**C#CCC(F)=S.O=CC(Br)SS**
  O[C@@H](C=C=CC(F)=S)[C@H](Br)SS   Ea = 1.12 ± 0.04 eV, reaction energy -1.02 ± 0.04 eV  (addition)
  C#CC[C@@](F)(S)SS[C@H](Br)C=O   Ea = 1.18 ± 0.04 eV, reaction energy -0.72 ± 0.04 eV  (addition)
  C=C(CC(F)=S)O/C=C(/Br)SS   Ea = 1.55 ± 0.04 eV, reaction energy -1.04 ± 0.04 eV  (addition)
  FC(=S)C/C=C/O/C=C(\Br)SS   Ea = 1.83 ± 0.04 eV, reaction energy -1.01 ± 0.04 eV  (addition)
  FC(=S)C=C=COCC(Br)SS   Ea = 2.16 ± 0.04 eV, reaction energy -0.54 ± 0.04 eV  (addition)
  O=C(/C=C/CC(F)=S)C(Br)SS   Ea = 2.37 ± 0.04 eV, reaction energy -1.94 ± 0.04 eV  (addition)

* * *

**CN(CF)C(F)OCCN**
  C=CN.CN(CF)C(O)F   Ea = 3.05 ± 0.03 eV, reaction energy 0.38 ± 0.03 eV
  CN(CF)CCN.O=CF   Ea = 3.07 ± 0.03 eV, reaction energy 0.33 ± 0.03 eV
  CN(CF)C(F)O[CH-]C[NH3+]   Ea = 3.08 ± 0.03 eV, reaction energy 2.54 ± 0.03 eV  ([1,3] hydrogen shift)
  C=N.COC(F)N(C)CF   Ea = 4.80 ± 0.03 eV, reaction energy 1.01 ± 0.03 eV

* * *

**COC([O-])(F)COC(F)(F)F**
  COC(=O)CF.[O-]C(F)(F)F   Ea = 2.15 ± 0.03 eV, reaction energy -0.79 ± 0.03 eV
  COCC(=O)F.[O-]C(F)(F)F   Ea = 2.36 ± 0.03 eV, reaction energy -0.75 ± 0.03 eV
  COC(F)(F)O/C=C(/[O-])F.F   Ea = 2.77 ± 0.03 eV, reaction energy 0.04 ± 0.03 eV  (loss of hydrogen fluoride)
  CCOC(F)(F)F.O=C([O-])F   Ea = 3.48 ± 0.04 eV, reaction energy -1.57 ± 0.03 eV

* * *

**CC(C)(O)CSO**
  CC(C)(O)C=S.O   Ea = 2.50 ± 0.02 eV, reaction energy 0.10 ± 0.02 eV  (loss of water)
  CC(C)=CSO.O   Ea = 2.68 ± 0.02 eV, reaction energy 0.63 ± 0.02 eV  (loss of water)
  CC(C)=O.[CH2-][SH+]O   Ea = 2.97 ± 0.02 eV, reaction energy 2.16 ± 0.02 eV  (loss of acetone)
  C=C(C)CSO.O   Ea = 3.06 ± 0.02 eV, reaction energy 0.67 ± 0.02 eV  (loss of water)
  CC1(C)CSO1.O   Ea = 3.07 ± 0.09 eV, reaction energy 0.92 ± 0.02 eV  (loss of water)
  CCC(C)=O.OS   Ea = 3.57 ± 0.02 eV, reaction energy 0.63 ± 0.02 eV
  CC(C)=O.CSO   Ea = 3.72 ± 0.02 eV, reaction energy 0.53 ± 0.02 eV  (loss of acetone)

* * *

**C=CC(F)(CC)SP**
  C/C=C(\F)CC.P=S   Ea = 1.06 ± 0.02 eV, reaction energy 0.61 ± 0.02 eV
  CC/C(F)=C\CSP   Ea = 1.94 ± 0.03 eV, reaction energy -0.04 ± 0.02 eV  ([1,3] shift of a group)
  C=C/C(=C\C)SP.F   Ea = 2.49 ± 0.02 eV, reaction energy 0.49 ± 0.02 eV  (loss of hydrogen fluoride)
  C/C=C(\F)SP.C=C   Ea = 2.72 ± 0.02 eV, reaction energy 1.21 ± 0.02 eV  (loss of ethylene)
  C=C=C(CC)SP.F   Ea = 2.74 ± 0.02 eV, reaction energy 1.10 ± 0.02 eV  (loss of hydrogen fluoride)
  CCC1(F)CCPS1   Ea = 2.85 ± 0.02 eV, reaction energy -1.16 ± 0.02 eV
  C[C@@H]1CC[C@]1(F)SP   Ea = 3.14 ± 0.09 eV, reaction energy 0.03 ± 0.02 eV